Isomers by computed energy, kcal/mol (electronic energies, gas phase; best shapes found; ±0.6 kcal/mol)

| isomer | energy |
|---|---|
| C/C(=N\N)C(C)(C)/C=C/N | 0 |
| C/C(=C/CN)C/C(C)=N/N | 3 |
| C[C@@]1(/C=C/N)C[C@]1(C)NN | 19 |

| isomer | energy |
|---|---|
| CN(CCN)[N+](=O)[O-] | 0 |
| C/N=[N+](\[O-])OCCN | 12 |
| CO/[N+]([O-])=N/CCN | 13 |